Computed reactions, easiest found (gas phase, no zero-point energy; reactants and products apart; closed-shell steps only)

reaction, reaction energy, barrier (kcal/mol)
C/C=C(\C#CO)OC(=O)CBr >> CC=C=C=C(O)OC(=O)CBr  -1.1 ± 0.8  37.2 ± 0.8
C/C=C(\C#CO)OC(=O)CBr >> CC#CC#CO.O=C(O)CBr  21.7 ± 0.8  56.5 ± 0.8
C/C=C(\C#CO)OC(=O)CBr >> C/C=C(\C=C=O)OC(=O)CBr  -30.5 ± 0.8  58.3 ± 0.8
C/C=C(\C#CO)OC(=O)CBr >> CC=C=C=C=O.O=C(O)CBr  2.0 ± 0.8  59.1 ± 0.8
C/C=C(\C#CO)OC(=O)CBr >> CCC(=O)C#CO.O=C=CBr  28.9 ± 0.8  62.6 ± 0.8
O[C@@]12CCC[C@@](S)(CC1)N2 >> O[C@@]12CCC[C@@]([S-])(CC1)[NH2+]2  19.8 ± 0.7  34.3 ± 0.7
O[C@@]12CCC[C@@](S)(CC1)N2 >> NC1(S)CCCC(=O)CC1  5.7 ± 0.7  49.4 ± 0.7
O[C@@]12CCC[C@@](S)(CC1)N2 >> CCC1(O)CCCC(=S)N1  -3.5 ± 0.7  68.3 ± 0.7
O[C@@]12CCC[C@@](S)(CC1)N2 >> OC12CCCC(=N1)CC2.S  58.6 ± 0.7  72.5 ± 0.7
O[C@@]12CCC[C@@](S)(CC1)N2 >> O[C@@]12[CH-]CC[C@@](S)(CC1)[NH2+]2  67.4 ± 0.7  73.2 ± 0.7
O[C@@]12CCC[C@@](S)(CC1)N2 >> CCCC1(O)CCC(=S)N1  -2.9 ± 0.7  73.8 ± 0.7
O[C@@]12CCC[C@@](S)(CC1)N2 >> O.SC12CCCC(=N1)CC2  56.2 ± 0.7  74.7 ± 0.7
O[C@@]12CCC[C@@](S)(CC1)N2 >> O[C@]12C[CH-][C@](S)(CCC1)[NH2+]2  69.2 ± 0.7  78.1 ± 0.7
O[C@@]12CCC[C@@](S)(CC1)N2 >> NC1(S)CC=C(O)CCC1  17.4 ± 0.7  88.1 ± 0.8
B1CC2=C[NH+]=[C-]N12 >> B1CC2=CN=CN12  -28.4 ± 0.5  45.3 ± 0.5
B1CC2=C[NH+]=[C-]N12 >> C1#[N+]C23C[BH-]2C3N1  43.4 ± 0.5  47.5 ± 0.6
B1CC2=C[NH+]=[C-]N12 >> C=C1CBN1C#N  -22.5 ± 0.5  61.8 ± 0.6
B1CC2=C[NH+]=[C-]N12 >> [C]1NCC23CB2N13  62.4 ± 0.5  75.4 ± 0.5
CC[C@@](C=S)(CON)[C@H](C)O >> CC/C(=C\S)CON.CC=O  14.1 ± 0.8  31.5 ± 0.8
CC[C@@](C=S)(CON)[C@H](C)O >> C=CC(C=S)(CC)CON.O  17.3 ± 0.8  75.4 ± 0.8
CC[C@@](C=S)(CON)[C@H](C)O >> CC=O.CCC(C=S)CON  15.1 ± 0.8  90.6 ± 0.8
CC[C@@](C=S)(CON)[C@H](C)O >> C.CCC(C=O)(C=S)CON  13.1 ± 0.8  92.7 ± 0.8
CC1=C[C@@H](C)[C@@H]1CCCS >> C/C=C/C(C)=C/CCCS  -9.1 ± 0.7  34.2 ± 0.7
N=C=C(C#CS)CO >> N=C=C(CO)C1=CS1  14.1 ± 0.6  41.5 ± 0.6
N=C=C(C#CS)CO >> C=O.N=C=C=C=CS  26.8 ± 0.6  52.3 ± 0.6
N=C=C(C#CS)CO >> N#CC(=C=CS)CO  -22.1 ± 0.6  53.9 ± 0.6
N=C=C(C#CS)CO >> OCC1(C#CS)C=N1  17.6 ± 0.6  63.2 ± 0.6
N=C=C(C#CS)CO >> C=O.N=C=CC#CS  19.9 ± 0.6  73.5 ± 0.6
N=C=C(C#CS)CO >> N=CC1=C=C(S)OC1  6.8 ± 0.6  104.9 ± 0.6
CC1=C(C#N)N1.CCPN >> CC[PH2](N)C1(C#N)N=C1C  -21.5 ± 0.7  16.0 ± 0.7
CC1=C(C#N)N1.CCPN >> CCP[NH2+]C1(C#N)N[C-]1C  21.0 ± 0.7  29.2 ± 0.7
CC1=C(C#N)N1.CCPN >> C[C@@H]1N[C@@]1(C#N)[C@@H](C)PN  -62.4 ± 0.7  33.6 ± 2.1
COC(C)(C)OCN(C)C >> C=C(C)OC.CN(C)CO  17.4 ± 0.7  62.1 ± 0.7
COC(C)(C)OCN(C)C >> C=C(C)OCN(C)C.CO  18.2 ± 0.7  70.9 ± 0.7
COC(C)(C)OCN(C)C >> [CH2-][OH+]C(C)(C)OCN(C)C  83.4 ± 0.7  91.9 ± 0.7